Computed reactant, transition state and product (electronic energies, gas phase; ±0.5 kcal/mol)

C[C@H](O)[C@H](O)c1ccco1 → CC=O.O/C=C1\CC=CO1 (loss of acetaldehyde)

20
reactant, positions in Å
C 0.07 -1.20 0.46
O 0.42 -1.59 1.77
C -1.42 -0.83 0.44
O -1.67 0.13 1.46
C -1.92 -0.36 -0.91
C 0.93 -0.06 0.01
C 1.50 0.99 0.67
C 2.15 1.78 -0.34
C 1.91 1.16 -1.52
O 1.17 0.04 -1.33
H 0.24 -2.05 -0.20
H -0.11 -1.04 2.36
H -1.97 -1.72 0.75
H -1.26 0.95 1.18
H -1.40 0.55 -1.22
H -2.98 -0.16 -0.86
H -1.74 -1.12 -1.68
H 1.49 1.14 1.73
H 2.72 2.68 -0.19
H 2.20 1.37 -2.53

20
transition state, 51 kcal/mol above the reactant
C 0.20 -1.45 0.48
O 0.29 -1.72 1.84
C -1.44 -0.56 0.43
O -1.38 0.35 1.35
C -1.77 -0.14 -0.98
C 0.99 -0.39 0.02
C 1.16 0.84 0.77
C 1.65 1.77 -0.27
C 1.64 1.12 -1.43
O 1.23 -0.20 -1.28
H 0.10 -2.33 -0.14
H -0.26 -1.05 2.27
H -1.94 -1.49 0.74
H -0.01 0.97 1.08
H -1.20 0.75 -1.26
H -2.83 0.12 -1.02
H -1.58 -0.93 -1.70
H 1.65 0.79 1.73
H 1.94 2.80 -0.12
H 1.89 1.40 -2.44

20
product, 28 kcal/mol relative to the reactant
C 0.64 -1.77 0.58
O 0.33 -1.89 1.91
C -2.02 -0.29 0.54
O -1.73 0.16 1.62
C -2.11 0.52 -0.71
C 1.04 -0.62 0.02
C 1.29 0.72 0.66
C 1.74 1.51 -0.54
C 1.71 0.72 -1.60
O 1.29 -0.56 -1.35
H 0.57 -2.68 0.01
H -0.20 -1.13 2.18
H -2.24 -1.37 0.44
H 0.39 1.13 1.13
H -1.84 1.55 -0.53
H -3.12 0.46 -1.11
H -1.44 0.08 -1.46
H 2.05 0.65 1.44
H 2.04 2.55 -0.53
H 1.95 0.91 -2.63

Changing bonds at start, saddle and product (Å; atoms numbered as listed): C1–C3 1.54, 1.86, 3.04; O4–H14 0.96, 1.53, 2.38; C7–H14 2.80, 1.21, 1.09